[1,3] hydrogen shift, calculated (electronic energies, gas phase; closed-shell steps only)

(reaction energy, barrier; kcal/mol)
C=CC(CC(N)=O)OC(C)=O → C=CC(/C=C(\N)O)OC(C)=O: 19.3 ± 0.8, 64.6 ± 0.8
CCC1(C)C[SiH2]CC1=S → CCC1(C)C[SiH2]C=C1S: 0.6 ± 0.6, 55.8 ± 0.6
CC(=[OH+])B(O)O → C=C([OH2+])B(O)O: 18.6 ± 0.4, 70.7 ± 0.4
CC(=O)OC([SiH3])CC(C)C → C=C(O)OC([SiH3])CC(C)C: 27.6 ± 0.7, 74.4 ± 0.7
CC(=O)OC(F)CCl → C=C(O)OC(F)CCl: 27.2 ± 0.6, 75.7 ± 0.6
C[Si](C)(C)C(=[OH+])CCN → C[Si](C)(C)/C(O)=C/C[NH3+]: -17.5 ± 0.6, 24.2 ± 0.6
NC[C@@H](CF)N[C@H](N)S → NC[C@@H](CF)N[C@H]([NH3+])[S-]: 12.8 ± 0.6, 33.0 ± 0.6
COC/[NH+]=C/CC(F)F → C[OH+]C/N=C/CC(F)F: 26.3 ± 0.6, 40.4 ± 0.6
BC(CC(C)=N)ON → [BH2-]=C(CC(C)=N)O[NH3+]: 30.9 ± 0.6, 41.1 ± 0.6
NC1=C2[C@@H](CO1)[C@H]2F → N=C1OC[C@H]2[C@@H](F)[C@@H]12: -35.5 ± 0.6, 36.7 ± 0.6
CC(=O)OC(C=O)COC(F)(F)F → CC(=O)O/C(=C/O)COC(F)(F)F: 9.0 ± 0.9, 70.0 ± 0.9
COC(C)OC(C)=O → C=C(O)OC(C)OC: 26.4 ± 0.3, 73.1 ± 0.3
CC(=O)OC(CC=O)P(C)C → C=C(O)OC(CC=O)P(C)C: 26.1 ± 0.8, 74.0 ± 0.8
COC(=O)CC=[OH+] → C/[O+]=C(O)/C=C\O: -15.9 ± 0.3, 39.1 ± 0.3
CC(=O)CC(C)OC(C)=O → C=C(O)CC(C)OC(C)=O: 11.3 ± 0.4, 70.1 ± 0.4